Isomers by computed energy, kJ/mol (gas phase, electronic energies; best shapes found; machine-learned potential)

C=C1[C@@]2(C)SC=C[C@@]12[SiH3]  0
C#CC1(C)SCC=C1[SiH3]  1 ± 3
C#CC(=C)/C([SiH3])=C\CS  75 ± 3
C[C@]12SC[C@@H]3C=C1[C@@]32[SiH3]  188 ± 3

---

C/C=C(\O)C#CCC  0
CC=C=C=C(O)CC  35 ± 1
CCC#CC1(O)CC1  59 ± 1

---

CC(=O)OC(F)(Br)C#N  0
C=C1OC(=N)C(F)(Br)O1  53 ± 3
C=C(O)OC(F)(Br)C#N  107 ± 3
CC(=O)ON=C=C(F)Br  268 ± 3

---

Cl/P=C1/CC=CN1  0
ClPC1=NC=CC1  27 ± 2
ClP[C@]12C[C@H]1C=N2  208 ± 2
ClPC1=N[C@@H]2C[C@H]12  217 ± 2

---

N=CN(O)CC(N)=C=S  0
N=CN(O)CSC#CN  66 ± 3
N=C[C]SCN(O)C=N  162 ± 3

---

CCCC[C@]1(C)C[C@H](S)ON1  0
CCCCC(C)(CC=S)NO  56 ± 3
CCCCC(C)(C[CH-][SH2+])N=O  342 ± 3